Easiest reactions found, calculated (gas phase, electronic energies; relative to the pair in contact; products in contact; from a machine-learned potential)

Reactions of CC#[O+].COC(=O)OCC=O
- C/[O+]=C(/C)OC(=O)OCC=O: ΔE = -9.4 ± 0.4 kcal/mol; Ea = 45.1 ± 0.4 kcal/mol
- C=C(O)/[O+]=C\COC(=O)OC: ΔE = +26.2 ± 0.4 kcal/mol; Ea = 90.8 ± 0.5 kcal/mol  (addition)

Reactions of CCCOC(=O)OC.[BH4-]
- B.C.CCCOC(=O)[O-]: ΔE = -7.4 ± 0.6 kcal/mol; Ea = 20.8 ± 0.6 kcal/mol  (loss of methane)
- CCCO.[BH3-]C(=O)OC: ΔE = -18.9 ± 0.6 kcal/mol; Ea = 44.2 ± 0.6 kcal/mol
- B.CCC.COC(=O)[O-]: ΔE = -5.2 ± 0.6 kcal/mol; Ea = 59.1 ± 0.6 kcal/mol
- B.CCCOC(=O)O.[CH3-]: ΔE = +62.1 ± 2.1 kcal/mol; Ea = 74.2 ± 2.1 kcal/mol
- BOCCC.CO[C-]=O.[H][H]: ΔE = +27.3 ± 0.7 kcal/mol; Ea = 99.6 ± 2.1 kcal/mol  (loss of hydrogen)

Reactions of COC(=O)OCOC(F)(F)F.[BH4-]
- B.COC(=O)OC.[O-]C(F)(F)F: ΔE = -10.4 ± 0.9 kcal/mol; Ea = 23.5 ± 0.8 kcal/mol
- B.C.O=C([O-])OCOC(F)(F)F: ΔE = -11.5 ± 0.8 kcal/mol; Ea = 59.6 ± 0.8 kcal/mol  (loss of methane)